Computed reactions, easiest found (gas phase, no zero-point energy; relative to the pair in contact; from a machine-learned potential, ±1.1 kJ/mol)

C1=CC1.C=[O+]C

| product | reaction energy (kJ/mol) | barrier (kJ/mol) |
|---|---|---|
| C/[O+]=C\C1CC1 | -275 | 10 |